Isomers, calculated energies in kcal/mol (electronic energies, gas phase; best shapes found; machine-learned potential, ±0.6 kcal/mol)

| isomer | energy |
|---|---|
| C/C=C(\CN)OC=O | 0.0 |
| C/C=C1\CNOCO1 | 44.6 |
| CC#CCNOCO | 65.2 |

---

| isomer | energy |
|---|---|
| CNC(=O)/C(=C/[SiH3])OC | 0.0 |
| C[C@H]([SiH3])C(=O)[C@@]1(O)CN1 | 10.8 |
| CO/C(=C\[SiH3])C(=O)CN | 15.5 |
| CO/C(=C\[SiH3])C1(O)CN1 | 36.1 |
| CO[C@]1(C[SiH3])O[C@@]12CN2 | 52.0 |

---

| isomer | energy |
|---|---|
| Cc1nc(O)c(C#N)o1 | 0.0 |
| CC1=NC(=O)C(C#N)O1 | 0.6 |
| Cc1[nH+]c([O-])c(C#N)o1 | 14.2 |
| C=C1N=C(O)C(C#N)O1 | 17.2 |
| CC1=NC(=O)C(=C=N)O1 | 21.4 |
| C=C1NC(O)=C(C#N)O1 | 27.9 |

---

| isomer | energy |
|---|---|
| N=CSC(O)(CN)C(=O)O | 0.0 |
| NCC1(O)SCNOC1=O | 35.6 |
| C=NOC(=O)C(O)(S)CN | 47.4 |

---

| isomer | energy |
|---|---|
| C[C@H]1C=NC(=O)[C@H]1O | 0.0 |
| CC1C=[NH+]C([O-])=C1O | 29.1 |
| C[C@H]1[C@@H]2NC(=O)[C@]12O | 29.2 |
| CC(C=N)C(O)=C=O | 31.3 |
| C[C@H]1[C@@H]2N=C(O)[C@]12O | 50.0 |

---

| isomer | energy |
|---|---|
| C=C(N)CCC(=N)F | 0.0 |
| C=CCC/C(F)=N/N | 26.9 |
| C=C(CC)/C(F)=N\N | 28.1 |
| C=C1CCC1(F)NN | 40.3 |
| C[C@]12CC[C@@]1(F)N2N | 53.9 |